Lowest calculated barriers found (gas phase, no zero-point energy; reactants and products apart; closed-shell steps only)

# C=C1SC1(C)Br.O=C(O)C1=NS1

| product | barrier (kJ/mol) | reaction energy (kJ/mol) |
|---|---|---|
| C[C@@]1(Br)S[C@]12CN2C(=S)C(=O)O | 34 ± 4 | -158 ± 4 |
| CC1(Br)SC12C[S+]1/C(=C(/[O-])O)N12 | 87 ± 4 | 25 ± 4 |

* * *

# C=C[C@@H](C)[C@H](C)[C@@H](N)F

| product | barrier (kJ/mol) | reaction energy (kJ/mol) |
|---|---|---|
| C=C[C@@H](C)[C@H](C)C=N.F | 191 ± 3 | 66 ± 3 |
| C=CC(C)CC.N=CF | 453 ± 3 | 83 ± 3 |

* * *

# C[C@@H](N)[C@@H]1OCCCS1

| product | barrier (kJ/mol) | reaction energy (kJ/mol) |
|---|---|---|
| C[C@H]1N[C@H]1OCCCS | 293 ± 3 | 131 ± 3 |
| C=CC1OCCCS1.N | 301 ± 3 | 82 ± 3 |
| C/C(N)=C/OCCCS | 310 ± 3 | 69 ± 3 |
| C[C@H]1NCCCO[C@@H]1S | 319 ± 3 | 40 ± 3 |
| C=CCO[C@H](S)[C@@H](C)N | 321 ± 9 | 87 ± 3 |
| C=CCS[C@@H](O)[C@@H](C)N | 331 ± 3 | 45 ± 3 |
| C.N=CC1OCCCS1 | 388 ± 9 | 84 ± 3 |